Calculated barriers (electronic energies, gas phase; closed-shell steps only)

{"reactant": "BCC(C)(CF)C(C)=N", "reactions_kcal_mol": [{"product": "BCC(C)(CF)C(=C)N", "barrier": 87.4, "error": 0.7, "type": "[1,3] hydrogen shift"}, {"product": "BCC(C)(C#N)CF.C", "barrier": 100.1, "error": 0.6, "type": "loss of methane"}]}

{"reactant": "C=CC(/N=C\\N)N(C)C(=O)Cl", "reactions_kcal_mol": [{"product": "C=C/C=N/C=N.CNC(=O)Cl", "barrier": 33.8, "error": 0.8}, {"product": "C=C/C=N/C(N)O/C(Cl)=N/C", "barrier": 43.6, "error": 0.8, "type": "[3,3] sigmatropic shift"}, {"product": "C=CC1N=CNC([O-])(Cl)[NH+]1C", "barrier": 58.6, "error": 0.8}, {"product": "CC/C(=N\\C=N)N(C)C(=O)Cl", "barrier": 68.8, "error": 0.8}, {"product": "C[C@@H]1NC=N[C@H]1N(C)C(=O)Cl", "barrier": 72.0, "error": 0.8}, {"product": "CN(C(=O)Cl)C1=NC(N)CC1", "barrier": 87.8, "error": 0.8}]}

{"reactant": "C=NC(=C)OOC", "reactions_kcal_mol": [{"product": "C=NC(C)=O.C=O", "barrier": 11.6, "error": 0.5, "type": "loss of formaldehyde"}, {"product": "COOC1=NCC1", "barrier": 35.9, "error": 0.5, "type": "ring closure (ring of 4)"}]}

{"reactant": "FC1=CCN2CC1O2", "reactions_kcal_mol": [{"product": "C=NC/C=C(/F)C=O", "barrier": 31.1, "error": 2.1}, {"product": "F[C@@]12C=CNC[C@@H]1O2", "barrier": 52.5, "error": 0.6}]}

{"reactant": "C=NC(C)/C(O)=C(/S)C1=CC1", "reactions_kcal_mol": [{"product": "CC1NCO/C1=C(\\S)C1=CC1", "barrier": 35.1, "error": 0.8}, {"product": "C=N/C(C)=C(/O)C(S)=C1CC1", "barrier": 40.8, "error": 0.8, "type": "[1,5] hydrogen shift"}]}

{"reactant": "N#COC(=N)S", "reactions_kcal_mol": [{"product": "N#CS.N=C=O", "barrier": 17.5, "error": 0.4, "type": "loss of isocyanic acid"}, {"product": "N#COC(N)=S", "barrier": 33.0, "error": 0.4, "type": "[1,3] hydrogen shift"}]}

{"reactant": "C[C@@](N)(F)[C@]1(C)C[C@@H]1N", "reactions_kcal_mol": [{"product": "CC(=N)[C@]1(C)C[C@@H]1N.F", "barrier": 30.9, "error": 0.6, "type": "loss of hydrogen fluoride"}, {"product": "CC(N)(F)C(C)(C)C=N", "barrier": 59.3, "error": 0.7}, {"product": "C=C(CCN)C(C)(N)F", "barrier": 68.6, "error": 0.6}, {"product": "C/C(N)=C(\\C)C(C)(N)F", "barrier": 72.3, "error": 2.1}, {"product": "C=C([C@H](C)N)[C@](C)(N)F", "barrier": 75.5, "error": 2.1}]}

{"reactant": "O=[N+]([O-])C[N+](=O)[O-]", "reactions_kcal_mol": [{"product": "O=[N+](O)C=[N+]([O-])[O-]", "barrier": 58.1, "error": 0.5, "type": "[1,3] hydrogen shift"}, {"product": "O=[N+]([O-])/C=[N+](\\[O-])O", "barrier": 58.1, "error": 0.5, "type": "[1,3] hydrogen shift"}, {"product": "O=NOC[N+](=O)[O-]", "barrier": 66.7, "error": 0.5, "type": "[1,2] shift of a group"}]}

{"reactant": "C[N+](=O)[O-]", "reactions_kcal_mol": [{"product": "C=[N+]([O-])O", "barrier": 66.6, "error": 0.3, "type": "[1,3] hydrogen shift"}, {"product": "CON=O", "barrier": 68.8, "error": 0.3, "type": "[1,2] shift of a group"}]}

{"reactant": "COCC[N+](=O)[O-]", "reactions_kcal_mol": [{"product": "C=COC.O=NO", "barrier": 54.1, "error": 0.5}, {"product": "COC/C=[N+](\\[O-])O", "barrier": 67.1, "error": 0.5, "type": "[1,3] hydrogen shift"}, {"product": "COCCON=O", "barrier": 67.3, "error": 0.5, "type": "[1,2] shift of a group"}, {"product": "C=O.C=[N+]([O-])OC", "barrier": 88.9, "error": 0.5, "type": "loss of formaldehyde"}]}

{"reactant": "CC(C)(C)C[N+](=O)[O-]", "reactions_kcal_mol": [{"product": "CC1(C)CON(O)C1", "barrier": 63.4, "error": 2.1}, {"product": "C=C(C)C.C=[N+]([O-])O", "barrier": 63.6, "error": 0.6}, {"product": "CC(C)(C)CON=O", "barrier": 65.0, "error": 0.6, "type": "[1,2] shift of a group"}, {"product": "CC(C)(C)/C=[N+](\\[O-])O", "barrier": 66.6, "error": 0.6, "type": "[1,3] hydrogen shift"}, {"product": "CC(C)(C)/C=[N+](/[O-])O", "barrier": 69.7, "error": 0.6, "type": "[1,3] hydrogen shift"}]}

{"reactant": "CP(C)C[N+](=O)[O-]", "reactions_kcal_mol": [{"product": "C=PC.C=[N+]([O-])O", "barrier": 52.5, "error": 0.5}, {"product": "C=[N+]([O-])OP(C)C", "barrier": 60.4, "error": 0.5, "type": "[1,3] shift of a group"}, {"product": "CP(C)/C=[N+](/[O-])O", "barrier": 66.7, "error": 0.5, "type": "[1,3] hydrogen shift"}, {"product": "CP(C)CON=O", "barrier": 68.3, "error": 0.5, "type": "[1,2] shift of a group"}]}